Calculated reactions (gas phase, no zero-point energy; closed-shell steps only; machine-learned potential)

# CC(C)(C)C1=CC1
* CC#CC(C)(C)C, barrier 62.9 ± 2.0 kcal/mol
* C/C=C1\CC1(C)C, barrier 70.8 ± 2.0 kcal/mol
* C#CCC(C)(C)C, barrier 76.7 ± 2.0 kcal/mol
* CC(C)CC1=CC1, barrier 129.4 ± 0.3 kcal/mol


# FC(F)(F)c1ccc(C2C=C2)cc1
* FC(F)(F)C1=CC2C=CC=C2C=C1, barrier 42.3 ± 2.2 kcal/mol  ([1,3] shift of a group)
* FC(F)(F)C12C=CC=C(C=C1)C=C2, barrier 83.7 ± 0.9 kcal/mol  ([1,5] shift of a group)


# N=C([O-])C(Cl)CCCO
* NC(=O)C(Cl)C[CH-]CO, barrier 53.3 ± 0.7 kcal/mol
* NC(=O)C(Cl)CC[CH-]O, barrier 72.6 ± 0.7 kcal/mol


# CN[C@H]1CC[C@@H](C)N1
* CC1CCC=N1.CN, barrier 54.4 ± 0.6 kcal/mol  (loss of methylamine)
* C/N=C/CCC(C)N, barrier 56.7 ± 0.6 kcal/mol
* C/N=C\CCC(C)N, barrier 74.9 ± 0.6 kcal/mol
* CN/C=C/CC(C)N, barrier 76.7 ± 0.6 kcal/mol
* CN[C@H]1C[CH-][C@@H](C)[NH2+]1, barrier 80.8 ± 0.6 kcal/mol  (hydrogen shift)
* CCC(C)/N=C/NC, barrier 83.0 ± 0.6 kcal/mol
* CCC(C)N/C=N\C, barrier 88.9 ± 0.6 kcal/mol
* CCC(C)N/C=N/C, barrier 98.4 ± 0.6 kcal/mol